Calculated barriers (electronic energies, gas phase; relative to separate molecules; from a machine-learned potential)

From C=C/C=C/OC.O=C(Cl)CCO
→ C=CCC(OC)OCCC(=O)Cl: barrier 211 ± 4 kJ/mol  (addition)
→ COC/C=C\CC(O)CC(=O)Cl: barrier 229 ± 9 kJ/mol  (addition)
→ C/C=C\[C@H](OC)[C@H](O)CC(=O)Cl: barrier 230 ± 9 kJ/mol  (addition)
→ C/C=C\[C@H](OC)[C@@H](O)CC(=O)Cl: barrier 231 ± 4 kJ/mol  (addition)
→ COC/C=C\COCCC(=O)Cl: barrier 288 ± 9 kJ/mol  (addition)